Computed activation energies (gas phase, no zero-point energy)

Reactions of NN1COC1Cl
  C=NN.O=CCl   barrier 34.6 ± 0.4 kcal/mol
  C=O.N/N=C\Cl   barrier 46.2 ± 0.4 kcal/mol
  Cl.O=CN1CN1   barrier 46.5 ± 0.4 kcal/mol
  C1OC2NN12.Cl   barrier 51.3 ± 0.4 kcal/mol
  C=O.N/N=C/Cl   barrier 56.4 ± 0.4 kcal/mol


Reactions of CN[Si@@H](OC)[C@H](Br)C(C)C
  Br.CN[SiH](C=C(C)C)OC   barrier 53.3 ± 0.7 kcal/mol
  CN[Si@@H](OC)[C@@H](C)[C@@H](C)Br   barrier 62.9 ± 0.7 kcal/mol
  C/N=[SiH]/OC.CC(C)CBr   barrier 84.0 ± 0.7 kcal/mol
  C=N.CO[SiH2]C(Br)C(C)C   barrier 85.2 ± 0.7 kcal/mol
  CN[Si@@H](C)O[C@H](Br)C(C)C   barrier 107.5 ± 2.1 kcal/mol


Reactions of CCC(=C=O)B1CN1C
  C=NCBC(=C=O)CC   barrier 35.4 ± 0.6 kcal/mol
  C=NB(C)C(=C=O)CC   barrier 52.3 ± 0.6 kcal/mol
  C=NC/B=C(\C=O)CC   barrier 56.3 ± 0.6 kcal/mol
  C=C.CN1CB1C#CO   barrier 70.2 ± 0.6 kcal/mol
  CCC1B2CN2CC1=O   barrier 87.2 ± 0.6 kcal/mol
  C=C.CN1CB1C=C=O   barrier 92.0 ± 0.7 kcal/mol


Reactions of COCC1=NC1C
  C=C1NC1C.C=O   barrier 50.8 ± 0.5 kcal/mol
  C[CH-][N+]#CCOC   barrier 51.1 ± 0.5 kcal/mol
  C=CC(=N)COC   barrier 52.9 ± 2.1 kcal/mol
  [C-]#[N+]C(C)COC   barrier 64.4 ± 0.5 kcal/mol
  CO[C@@H]1C(=N)[C@H]1C   barrier 72.4 ± 2.1 kcal/mol


Reactions of C#CN/C=C(\C)CC
  CCC1(C)C=[C-][NH+]=C1   barrier 47.9 ± 0.6 kcal/mol
  C#C/N=C/C(C)CC   barrier 70.0 ± 0.6 kcal/mol


Reactions of CO[Si@@]1(O)CC[C@H]1N
  CO[Si](=O)CCCN   barrier 54.3 ± 0.6 kcal/mol
  CC[Si](O)(C=N)OC   barrier 90.6 ± 0.6 kcal/mol


Reactions of CN[SiH2]CN1CS1
  C=NCS[SiH2]NC   barrier 30.3 ± 0.5 kcal/mol
  CN[SiH2]C/N=C\S   barrier 39.5 ± 2.1 kcal/mol
  CN[SiH2]C/N=C/S   barrier 39.8 ± 2.1 kcal/mol
  C=NCS.C[NH+]=[SiH-]   barrier 42.1 ± 2.1 kcal/mol
  CN[SiH2]/C=N/CS   barrier 50.7 ± 2.1 kcal/mol


Reactions of C[C@@H](O)[C@H]1OCCC=C1Cl
  CC=O.ClC1=COCCC1   barrier 46.2 ± 0.7 kcal/mol
  C=CO.ClC1=COCCC1   barrier 59.3 ± 0.7 kcal/mol
  C/C=C1\OCCC=C1Cl.O   barrier 69.2 ± 0.7 kcal/mol
  CC(O)/C=C(\Cl)CCC=O   barrier 71.9 ± 0.7 kcal/mol
  C=CC1OCCC=C1Cl.O   barrier 74.0 ± 0.7 kcal/mol
  C/C(O)=C/C(Cl)=C\CCO   barrier 75.0 ± 0.7 kcal/mol
  C[C@H]1O[C@@H]2CCO[C@H]1[C@H]2Cl   barrier 84.4 ± 0.7 kcal/mol
  CC=O.ClC1=CCCOC1   barrier 89.1 ± 0.7 kcal/mol